Computed reactions, easiest found (electronic energies, gas phase; reactants and products apart; closed-shell steps only; from a machine-learned potential, ±0.7 kcal/mol)

Start: CB(C)N(CN)C(C)=O
1. CC1=[N+](CN)[B-](C)(C)O1; energy change +3.8 kcal/mol; activation energy 12.1 kcal/mol  (ring closure (ring of 4))
2. C=N.CB(C)/N=C(\C)O; energy change +31.1 kcal/mol; activation energy 42.6 kcal/mol
3. C=N.CB(C)NC(C)=O; energy change +16.6 kcal/mol; activation energy 67.8 kcal/mol
4. C=C(O)N(CN)B(C)C; energy change +19.0 kcal/mol; activation energy 69.2 kcal/mol  ([1,3] hydrogen shift)
Start: C=C=C(C)N=C.NCC1CC1
1. C=C/C(C)=N\CC(N)C1CC1; energy change -40.5 kcal/mol; activation energy 31.7 kcal/mol  (addition)
2. C=C/C(C)=N\CC1(CN)CC1; energy change -41.3 kcal/mol; activation energy 42.7 kcal/mol  (addition)
3. C=C/C(C)=N\C[C@@H]1C[C@@H]1CN; energy change -38.6 kcal/mol; activation energy 45.7 kcal/mol  (addition)
4. C=C(/C(C)=N\C)[C@@H]1C[C@H]1CN; energy change -40.0 kcal/mol; activation energy 54.1 kcal/mol  (addition)
Start: C=C1[SiH2]ON=NN1CC
1. CC[N+]#CC[SiH2][O-].N#N; energy change -57.7 kcal/mol; activation energy 25.7 kcal/mol  (loss of nitrogen)
2. C=C=[N+](CC)[SiH2][O-].N#N; energy change -59.4 kcal/mol; activation energy 25.8 kcal/mol  (loss of nitrogen)
Start: C#C[Si]1(F)CC1.CC#CC(C)C
1. C=C=C(/C=C/[Si]1(F)CC1)C(C)C; energy change -32.7 kcal/mol; activation energy 29.1 kcal/mol  (addition)
Start: CC(C)(C)/[O+]=C/C=C\CCO
1. CC(C)(C)O/C=C\CCC=[OH+]; energy change +20.2 kcal/mol; activation energy 40.9 kcal/mol  ([1,3] hydrogen shift)
Start: C1COSC1.CO/C=C(/C)Cl
1. C[OH+][CH-][C@@](C)(Cl)[C@H]1CCOS1; energy change +50.0 kcal/mol; activation energy 90.1 kcal/mol  (addition)